[1,3] hydrogen shift: 25 computed examples (gas phase, electronic energies; closed-shell steps only)

barrier, reaction energy in kcal/mol
CC(S)(NO)NCCP>>CC([S-])(NCCP)[NH2+]O  26.7 ± 0.6  10.6 ± 0.6
NC(=O)[C@H]1C(=O)N[C@@H]1c1ccco1>>N=C(O)[C@H]1C(=O)N[C@@H]1c1ccco1  48.6 ± 0.9  14.2 ± 0.9
C=C(Cl)C(Cl)(C=O)C(N)=O>>C=C(Cl)C(Cl)(C=O)C(=N)O  49.5 ± 0.7  14.2 ± 0.7
CSC(=S)C(C)OCN>>CS/C(S)=C(/C)OCN  57.1 ± 0.6  8.6 ± 0.6
CPNC1(N)NN(C)CC1=O>>CP[NH2+]C1(N)[N-]N(C)CC1=O  58.8 ± 0.8  47.3 ± 0.8
C#C[C@H]1C(=O)N[C@H]1CF>>C#C[C@H]1C(O)=N[C@H]1CF  63.7 ± 0.6  14.6 ± 0.6
C=CC[C@H]1C(=O)N[C@H]1CN>>C=CC[C@H]1C(O)=N[C@H]1CN  64.0 ± 0.7  16.0 ± 0.7
COC[C@H]1NC(=O)[C@@H]1OC>>COC[C@H]1N=C(O)[C@@H]1OC  64.2 ± 0.7  15.6 ± 0.7
N#Cc1ccc(C2CNC2=O)cc1>>N#Cc1ccc(C2CN=C2O)cc1  64.2 ± 0.9  15.7 ± 0.9
N#CCC1CC(=O)N1>>N#CCC1CC(O)=N1  64.3 ± 0.6  14.3 ± 0.6
O=C1NCC1c1cccs1>>OC1=NCC1c1cccs1  64.4 ± 0.7  16.2 ± 0.7
O=C1NCC1O>>OC1=NCC1O  64.4 ± 0.4  16.0 ± 0.4
O=C1N[C@H](CCl)[C@@H]1Cl>>OC1=N[C@H](CCl)[C@@H]1Cl  64.8 ± 0.6  14.9 ± 0.6
CO[C@H]1NC(=O)[C@H]1NC(C)=O>>CO[C@H]1N=C(O)[C@H]1NC(C)=O  65.5 ± 0.8  15.5 ± 0.8
C#C[C@H]1C(=O)N[C@@H]1COC>>C#C[C@H]1C(O)=N[C@@H]1COC  65.8 ± 0.7  16.0 ± 0.7
N#C[C@H]1C(=O)N[C@@H]1CCO>>N#C[C@H]1C(O)=N[C@@H]1CCO  67.5 ± 0.7  15.2 ± 0.7
C/C=N/COCCl>>C=CNCOCCl  68.3 ± 0.5  2.0 ± 0.5
CC(Cl)/C(O)=C(\F)Br>>C/C(Cl)=C(/O)C(F)Br  78.2 ± 0.6  -4.7 ± 0.6
O=C1CC=C(F)C1O>>OC1=C(O)C(F)=CC1  81.4 ± 0.6  5.9 ± 0.6
O=C1N[C@H](CCl)[C@H]1C(F)(F)F>>OC1=C(C(F)(F)F)C(CCl)N1  85.0 ± 0.8  27.1 ± 0.8
CCCN/C=C/N>>CCCNCC=N  85.1 ± 0.5  -0.3 ± 0.5
Nc1ccc([C@H]2C(=O)N[C@H]2Cl)cc1>>Nc1ccc(C2=C(O)NC2Cl)cc1  87.2 ± 0.9  26.2 ± 0.9
O=CC1CC(=O)N1>>O=CC1C=C(O)N1  87.6 ± 0.5  29.6 ± 0.5
COC1CC(=O)N1>>COC1C=C(O)N1  89.5 ± 0.5  33.2 ± 0.5
O=C1N[C@H]([C@H]2CO2)[C@H]1Cl>>OC1=C(Cl)[C@@H]([C@H]2CO2)N1  90.9 ± 0.6  29.8 ± 0.6